Loss of fluoromethane, calculated (gas phase, no zero-point energy; products apart; closed-shell steps only)

barrier, reaction energy in kJ/mol
NC(CF)C[SiH3] | CF.N=CC[SiH3] | 353 ± 9 | 88 ± 2
NCCF | C=N.CF | 357 ± 8 | 104 ± 1
CC(N)CF | CC=N.CF | 357 ± 8 | 91 ± 2
CCN(C)C(F)CC#N | CC/N=C/CC#N.CF | 392 ± 3 | 85 ± 3
NCCCF | C=CN.CF | 393 ± 1 | 91 ± 1
CSCC(N)F | CF.NC1CS1 | 409 ± 2 | 127 ± 2
NC(CF)C1CCC1 | CF.N=CC1CCC1 | 453 ± 2 | 91 ± 2
C=CC(N)CF | C=CC=N.CF | 462 ± 2 | 79 ± 2
C[SiH2]C(O)CF | CF.C[SiH2]C=O | 471 ± 2 | 92 ± 2